Loss of water, calculated (gas phase, no zero-point energy; products apart; closed-shell steps only; from a machine-learned potential, ±3 kJ/mol)

(barrier, reaction energy; kJ/mol)
CO[C@](C)(O)NS[C@@](C)(F)Br | CO/C(C)=N\SC(C)(F)Br.O | 265 | 39
CC[C@H](N)S[C@H](C)SO | CCC(N)SC(C)=S.O | 250 | -37
C=C(CC(C)(C)O)ONCC | C=C(C=C(C)C)ONCC.O | 276 | 48
O=C1OCC[C@H](F)[C@H]1O | O.O=C1C=C(F)CCO1 | 331 | 38
CC1=CCOC(=O)C1(O)CF | CC1=CCOC(=O)/C1=C/F.O | 319 | 48
CNOC(CBr)/N=C/N(C)O | C=N/C=N/C(CBr)ONC.O | 282 | -64
C[C@H](Br)[C@@](C)(O)CO | C/C(=C\O)C(C)Br.O | 314 | 55
C=C(CC(C)(C)O)ONCC | C=C(C)CC(=C)ONCC.O | 283 | 54
C=C1NNCC1(C)O | C=C1CNNC1=C.O | 283 | 79
C[C@H]1N[C@H](C)[C@](C)(O)N1 | CC1=N[C@@H](C)N[C@@H]1C.O | 207 | 34
O=C1NC(O)(S)ON1CO | O.O=c1[nH]c(=S)on1CO | 148 | -13
C/C(=C/N)CO | C=C(C)C=N.O | 166 | 21
C=C(CCl)CC(C)O | C=CCC(=C)CCl.O | 298 | 63
ONC1COC=N1 | N=C1COC=N1.O | 266 | -133
CC[C@](C)(O)[C@H](N)C=N | C=C(CC)C(N)C=N.O | 304 | 77